Calculated reactions, lowest barriers found (electronic energies, gas phase; relative to separate molecules; products apart, ions in contact; closed-shell steps only)

**NOC1=CNC(O)C(=O)O1**
* N/C=C(/ON)OC(=O)C=O, ΔE = 12.7 ± 0.7 kcal/mol   Ea = 47.3 ± 0.8 kcal/mol
* NOc1cncc(=O)o1.O, ΔE = 5.9 ± 0.7 kcal/mol   Ea = 59.8 ± 0.7 kcal/mol  (loss of water)
* NOC(=O)CNC(O)=C=O, ΔE = 11.7 ± 0.7 kcal/mol   Ea = 63.4 ± 0.8 kcal/mol
* NOC(=O)/C=N\C(O)C=O, ΔE = 2.3 ± 0.7 kcal/mol   Ea = 81.7 ± 0.7 kcal/mol
**C#CC([SiH3])N(N)C(C)(C)S**
* CC1(C)SCC([SiH3])=CN1N, ΔE = -39.8 ± 0.7 kcal/mol   Ea = 54.6 ± 2.1 kcal/mol
* C=C1SC(C)(C)N(N)C1[SiH3], ΔE = -34.1 ± 0.7 kcal/mol   Ea = 60.5 ± 0.7 kcal/mol
* C=C1NN(C(C)(C)S)C1[SiH3], ΔE = -15.3 ± 0.7 kcal/mol   Ea = 78.0 ± 0.7 kcal/mol
**COC1(Br)CN(C)CO1**
* Br.COC1=CN(C)CO1, ΔE = 27.2 ± 0.7 kcal/mol   Ea = 29.3 ± 0.6 kcal/mol  (loss of hydrogen bromide)
* CBr.CN1COC(=O)C1, ΔE = -7.7 ± 0.7 kcal/mol   Ea = 53.9 ± 0.7 kcal/mol  (loss of bromomethane)
* COCN(C)CC(=O)Br, ΔE = -0.9 ± 0.6 kcal/mol   Ea = 72.3 ± 0.6 kcal/mol
* CO/C(Br)=C\N(C)CO, ΔE = 14.6 ± 0.7 kcal/mol   Ea = 83.1 ± 0.6 kcal/mol
* COC(Br)CN(C)C=O, ΔE = -14.7 ± 0.7 kcal/mol   Ea = 97.2 ± 0.6 kcal/mol
**COC(NP)C(O)=C=O**
* COC([NH+]=P)/C(O)=C/[O-], ΔE = 10.9 ± 2.1 kcal/mol   Ea = 26.6 ± 0.8 kcal/mol  ([1,5] hydrogen shift)
* CO[C@H]1N(P)[C@@]1(O)C=O, ΔE = -0.2 ± 0.6 kcal/mol   Ea = 53.2 ± 2.1 kcal/mol
* CO.O=C=C(O)/C=N/P, ΔE = 11.7 ± 0.6 kcal/mol   Ea = 54.5 ± 0.6 kcal/mol  (loss of methanol)
* CO[C@H]1[C@H](O)C(=O)N1P, ΔE = -23.4 ± 0.6 kcal/mol   Ea = 61.0 ± 0.6 kcal/mol
* COC1C(O)=C(O)N1P, ΔE = 10.0 ± 0.6 kcal/mol   Ea = 66.1 ± 0.6 kcal/mol
**CCC/C(=C\Cl)C(=O)CC**
* CCCC1(CCl)CCC1=O, ΔE = 4.8 ± 0.7 kcal/mol   Ea = 70.5 ± 2.1 kcal/mol
* CCC(=O)C1=CCCC1.Cl, ΔE = 0.4 ± 0.7 kcal/mol   Ea = 82.0 ± 0.7 kcal/mol  (loss of hydrogen chloride)
**C=CCC(C)COC**
* C/C=C\OC.C=CC, ΔE = 21.1 ± 0.3 kcal/mol   Ea = 59.1 ± 2.0 kcal/mol  (loss of propene)
* C/C=C/OC.C=CC, ΔE = 19.7 ± 0.3 kcal/mol   Ea = 61.3 ± 0.4 kcal/mol  (loss of propene)
* C=CCC(C)C.C=O, ΔE = 9.0 ± 0.3 kcal/mol   Ea = 89.7 ± 2.0 kcal/mol  (loss of formaldehyde)
* CO[C@H]1CCC[C@H]1C, ΔE = -17.2 ± 0.3 kcal/mol   Ea = 101.9 ± 0.4 kcal/mol
**CO[C@H]1C[C@@H](N)[C@@H](C)O1**
* CO[C@H]1C=C[C@@H](C)O1.N, ΔE = 16.8 ± 0.6 kcal/mol   Ea = 71.4 ± 0.6 kcal/mol  (loss of ammonia)
* C/C=C(/N)CC(O)OC, ΔE = 6.3 ± 0.6 kcal/mol   Ea = 89.8 ± 0.7 kcal/mol
* CCC(N)CC(=O)OC, ΔE = -16.6 ± 0.6 kcal/mol   Ea = 90.4 ± 2.1 kcal/mol
* CO[C@@H](C)O[C@H](C)C=N, ΔE = 15.7 ± 0.6 kcal/mol   Ea = 101.8 ± 0.7 kcal/mol
* CCOC(CC=N)OC, ΔE = 17.7 ± 0.6 kcal/mol   Ea = 102.9 ± 0.6 kcal/mol
**C=CC(C)(Cl)NC**
* C=C/C(C)=[NH+]/C.[Cl-], ΔE = 1.9 ± 0.5 kcal/mol   Ea = 15.6 ± 0.5 kcal/mol  (dissociation)
* C/C=C(/C)Cl.C=N, ΔE = 18.3 ± 0.5 kcal/mol   Ea = 60.5 ± 0.5 kcal/mol
* C.C=C/C(Cl)=N/C, ΔE = 11.8 ± 0.5 kcal/mol   Ea = 105.7 ± 0.5 kcal/mol  (loss of methane)
**CCOC(=O)Br.CN(O)SS**
* CCOC(O)(Br)SSN(C)O, ΔE = 1.6 ± 0.8 kcal/mol   Ea = 46.1 ± 0.8 kcal/mol  (addition)
**C[C@](N)(F)CC[C@@H](O)NN**
* C/C(N)=C/CC(O)NN.F, ΔE = 18.0 ± 0.7 kcal/mol   Ea = 38.1 ± 0.7 kcal/mol  (loss of hydrogen fluoride)
* CC(=N)CCC(O)NN.F, ΔE = 16.9 ± 0.7 kcal/mol   Ea = 44.9 ± 0.7 kcal/mol  (loss of hydrogen fluoride)
* CC(N)(F)CC/C=N\N.O, ΔE = 7.6 ± 0.7 kcal/mol   Ea = 47.9 ± 0.7 kcal/mol  (loss of water)
* CC(N)(F)C/C=C/O.NN, ΔE = 23.9 ± 0.7 kcal/mol   Ea = 75.5 ± 0.7 kcal/mol
* CC(N)(F)CCC=O.NN, ΔE = 16.2 ± 0.7 kcal/mol   Ea = 83.6 ± 0.7 kcal/mol
* CCC(C)(N)F.NNC=O, ΔE = -0.5 ± 0.7 kcal/mol   Ea = 87.7 ± 0.7 kcal/mol
**OC#C[C@H]1CC[C@H]1Br**
* Br.OC#CC1C=CC1, ΔE = 26.0 ± 0.6 kcal/mol   Ea = 59.1 ± 0.6 kcal/mol  (loss of hydrogen bromide)
* O=C=C[C@H]1CC[C@H]1Br, ΔE = -30.4 ± 0.6 kcal/mol   Ea = 59.3 ± 0.6 kcal/mol
* OC=C=CC/C=C/Br, ΔE = -8.0 ± 0.6 kcal/mol   Ea = 68.2 ± 2.1 kcal/mol
**C=CN1C(O)N1N**
* C/C=N\N(N)C=O, ΔE = -32.0 ± 0.5 kcal/mol   Ea = 24.3 ± 0.5 kcal/mol
* C/C=N/C(O)N=N, ΔE = -33.2 ± 0.5 kcal/mol   Ea = 37.7 ± 0.6 kcal/mol
* N/N=C/N=C\CO, ΔE = -30.1 ± 0.5 kcal/mol   Ea = 53.9 ± 2.2 kcal/mol